Calculated reactions, lowest barriers found (gas phase, no zero-point energy; reactants and products apart; closed-shell steps only; from a machine-learned potential)

Reactant: [BH3-]O/C(CCC(=O)O)=[S+]\C
Product: BOC(CCC(=O)O)SC
Reaction energy: -1.14 ± 0.03 eV
Barrier: 0.70 ± 0.03 eV

Reactant: [BH3-]O/C(CCC(=O)O)=[S+]\C
Product: BO[C@]1(SC)CC[C@@H](O)O1
Reaction energy: -0.59 ± 0.03 eV
Barrier: 1.10 ± 0.03 eV

Reactant: [BH3-]O/C(CCC(=O)O)=[S+]\C
Product: [BH3-][OH+]C1(SC)CCC(=O)O1
Reaction energy: 0.61 ± 0.03 eV
Barrier: 2.51 ± 0.03 eV

Reactant: [BH3-]O/C(CCC(=O)O)=[S+]\C
Product: [BH3-][OH+]C1(SC)CC=C(O)O1
Reaction energy: 1.61 ± 0.03 eV
Barrier: 2.68 ± 0.03 eV

* * *

Reactant: C/C=C1\C=CCC(C)=N1
Product: CC1=NC2(C=CC1)CC2
Reaction energy: 0.51 ± 0.03 eV
Barrier: 2.95 ± 0.09 eV

* * *

Reactant: CSC#C[C@](F)(SC)[C@H](C)O
Product: C=S.CSC=C=C(F)C(C)O
Reaction energy: 1.34 ± 0.03 eV
Barrier: 1.95 ± 0.03 eV

Reactant: CSC#C[C@](F)(SC)[C@H](C)O
Product: C.CSC#CC(F)(C=O)SC
Reaction energy: 0.74 ± 0.03 eV
Barrier: 4.03 ± 0.03 eV

* * *

Reactant: C=C/C(O)=C(\OCC)C(=O)Cl
Product: C=CC(=O)C(=C=O)OCC.Cl
Reaction energy: 1.31 ± 0.03 eV
Barrier: 1.26 ± 0.03 eV

Reactant: C=C/C(O)=C(\OCC)C(=O)Cl
Product: C=C.C=CC(O)C(=O)C(=O)Cl
Reaction energy: 1.16 ± 0.03 eV
Barrier: 2.45 ± 0.03 eV

Reactant: C=C/C(O)=C(\OCC)C(=O)Cl
Product: CCC/C=C(/O)C(=O)C(=O)Cl
Reaction energy: -0.18 ± 0.03 eV
Barrier: 2.51 ± 0.03 eV

* * *

Reactant: C/C=N/C(N)=C(\CC)C(C)=S
Product: CC[C@]1(C(C)=S)C(N)=N[C@@H]1C
Reaction energy: 0.27 ± 0.03 eV
Barrier: 1.52 ± 0.03 eV

* * *

Reactant: CN/C(CBr)=C1/CO1
Product: C=C([O-])/C(CBr)=[NH+]/C
Reaction energy: -0.72 ± 0.02 eV
Barrier: 1.05 ± 0.09 eV

Reactant: CN/C(CBr)=C1/CO1
Product: C=C([O-])/C(CBr)=[NH+]\C
Reaction energy: -0.37 ± 0.02 eV
Barrier: 1.07 ± 0.09 eV

Reactant: CN/C(CBr)=C1/CO1
Product: C=C(NC)C(=O)CBr
Reaction energy: -1.66 ± 0.02 eV
Barrier: 1.36 ± 0.03 eV

* * *

Reactant: C=CC(=O)C1CC=C=C(C)C1
Product: CC1=C2C[C@H]3C(=O)[C@@H](C1)C[C@@H]23
Reaction energy: -1.23 ± 0.02 eV
Barrier: 2.04 ± 0.02 eV

Reactant: C=CC(=O)C1CC=C=C(C)C1
Product: C=CC=O.CC1=C=CCC=C1
Reaction energy: 1.24 ± 0.02 eV
Barrier: 3.27 ± 0.09 eV

* * *

Reactant: CC(Cl)/C(=C/S)CN
Product: C/C=C(\CN)C(S)Cl
Reaction energy: 0.25 ± 0.02 eV
Barrier: 1.82 ± 0.02 eV

* * *

Reactant: CC(SN)/C(Cl)=N/O
Product: CC(C#[N+][O-])SN.Cl
Reaction energy: 1.16 ± 0.02 eV
Barrier: 1.75 ± 0.02 eV

Reactant: CC(SN)/C(Cl)=N/O
Product: CC(=S)/C(Cl)=N/O.N
Reaction energy: 0.34 ± 0.02 eV
Barrier: 2.31 ± 0.02 eV

Reactant: CC(SN)/C(Cl)=N/O
Product: C/C(SN)=C(\Cl)NO
Reaction energy: 0.59 ± 0.02 eV
Barrier: 2.92 ± 0.02 eV

Reactant: CC(SN)/C(Cl)=N/O
Product: CC(=C=NO)SN.Cl
Reaction energy: 1.48 ± 0.02 eV
Barrier: 2.92 ± 0.02 eV

Reactant: CC(SN)/C(Cl)=N/O
Product: C[C@H]1SN[C@@]1(Cl)NO
Reaction energy: 0.76 ± 0.02 eV
Barrier: 2.93 ± 0.02 eV

* * *

Reactant: C=CC(S)NC.NC(=O)[SiH2]O
Product: CN[C@H](S)CC[Si@H](O)C(N)=O
Reaction energy: -1.59 ± 0.03 eV
Barrier: 1.81 ± 0.03 eV

* * *

Reactant: ClC[C@@]12C[C@@H]1C2
Product: C=CC(=C)CCl
Reaction energy: -1.11 ± 0.02 eV
Barrier: 1.85 ± 0.02 eV

* * *

Reactant: CCC1OCSC(=O)O1
Product: C=O.CCC=O.O=C=S
Reaction energy: 0.83 ± 0.03 eV
Barrier: 1.97 ± 0.03 eV

Reactant: CCC1OCSC(=O)O1
Product: C/C=C\OCSC(=O)O
Reaction energy: 0.49 ± 0.03 eV
Barrier: 2.09 ± 0.03 eV

Reactant: CCC1OCSC(=O)O1
Product: C/C=C/OCSC(=O)O
Reaction energy: 0.39 ± 0.03 eV
Barrier: 2.20 ± 0.03 eV

Reactant: CCC1OCSC(=O)O1
Product: CCC(=O)OCSC=O
Reaction energy: -0.14 ± 0.03 eV
Barrier: 3.25 ± 0.03 eV

Reactant: CCC1OCSC(=O)O1
Product: O[C@]12CC[C@H](OCS1)O2
Reaction energy: 0.27 ± 0.03 eV
Barrier: 3.77 ± 0.03 eV